Isomers, calculated energies in kJ/mol (electronic energies, gas phase; best shapes found; ±3 kJ/mol)

CC1=C[C@H](CBr)[C@H](C)N1  0
CC(=N)[C@H]1CC[C@H]1CBr  56
C=CC(/C=C(/C)N)CBr  58
CC(=N)[C@H]1[C@@H](C)[C@@H]1CBr  58
C/C(N)=C/C1(CBr)CC1  71
C=CC(/C=C(/[CH2-])[NH3+])CBr  312

---

OCOB1CSC(Br)C=C1F  0
OCO[B-]12C[S+]1C2(F)/C=C\Br  83
OCOB(CS)C(F)=C=CBr  150
OCO[B-]1=C(F)/C(=C\Br)[SH+]C1  225

---

C/C(CN)=C1\CN=CO1  0
C/C(=C\C=N\C=O)CN  12
CC(=C=CNC=O)CN  44

---

C/C=N/C/C=C(/C)O  0
C=NC(C)/C=C(/C)O  13
CC(=O)[C@H]1CN[C@H]1C  19
C=CNC/C=C(/C)O  26
C=C(O)[C@H]1CN[C@H]1C  51